[1,4] hydrogen shift: 6 computed examples (electronic energies, gas phase; closed-shell steps only; from a machine-learned potential)

reaction energy in kJ/mol
O=C(Cl)[C@@]12C[C@@H]1[SiH2]2 → [OH+]=C(Cl)[C@]12C[C@@H]1[SiH-]2: 164 ± 2
OC1=C=NCC(Cl)C1=S → [O-]C1=C=NCC(Cl)C1=[SH+]: 47 ± 9
C=CC1=C(S)[SiH2]C(=S)C1 → C/C=C1\C=C([S-])[SiH2]C1=[SH+]: 122 ± 9
C=C1C(C)C(=O)CCN1O → CC1=[N+]([O-])CCC(=O)C1C: -20 ± 3
CCC(F)(Cl)[BH2-]/[O+]=C1N=C/1OC → CC[C@@](F)(Cl)BOC1=N[C@H]1OC: -91 ± 4
CCC([SiH3])(C(=O)CN)C(C)C → CCC([SiH2-])(C(=[OH+])CN)C(C)C: 147 ± 3